Calculated reactions and barriers (electronic energies, gas phase; reactants and products apart; machine-learned potential)

C1OC1[SH:3].CO[C:1]1=NC1=[O:2] → CO[C@:1]1([S:3][C@@H]2CO2)N=C1[OH:2] (addition): broken S3-H4; formed C1-S3, O2-H4; reaction energy -8.8 ± 0.7 kcal/mol, barrier 37.9 ± 0.7 kcal/mol

C1OC1[SH:3].C[O:1][C:2]1=NC1=O → C[OH:1].O=C1N=[C:2]1[S:3]C1CO1 (exchange): broken O1-C2, S3-H4; formed O1-H4, C2-S3; reaction energy -0.8 ± 0.7 kcal/mol, barrier 43.1 ± 0.7 kcal/mol

C1OC1[SH:3].COC1=[N:1]C1=[O:2] → COC1=C([OH:2])[N:1]1[S:3]C1CO1 (addition): broken S3-H4; formed N1-S3, O2-H4; reaction energy 37.9 ± 0.7 kcal/mol, barrier 49.3 ± 0.7 kcal/mol

---

C[C:3]1=C(N=[S:4])N1.F[C:1]1=[CH:2]OC2=C1C2 → C[C@:3]12NC1=N[S:4][C@H:2]1OC3=C(C3)[C@:1]12F ([4+2] cycloaddition): formed C1-C3, C2-S4; reaction energy -70.3 ± 2.2 kcal/mol, barrier -0.4 ± 2.2 kcal/mol

---

O[C@@H]1[C@H]2[C@@H:1]1[C@H:2]2[OH:3] → O[C@@H]1[C@H]([CH:2]=[O:3])[CH2:1]1 (rearrangement): broken C1-C2, O3-H4; formed C1-H4; reaction energy -26.2 ± 0.3 kcal/mol, barrier 39.5 ± 0.3 kcal/mol